Lowest calculated barriers found (gas phase, no zero-point energy; relative to separate molecules; from a machine-learned potential, ±0.8 kcal/mol)

reaction, reaction energy, barrier (kcal/mol)
CC(N)=C=O.c1ccncc1>>C/C(N)=C(\[O-])[n+]1ccccc1  -2.3  4.0
CC(N)=C=O.c1ccncc1>>C=C(N)C(=O)C1C=CC=CN1  -3.2  41.4
CC(N)=C=O.c1ccncc1>>C=C(N)C(=O)C1CC=CC=N1  -7.0  42.7